Calculated relative energies of isomers, kcal/mol (gas phase, no zero-point energy; best shapes found; ±0.4 kcal/mol)

CC[Si](C)(Cl)Cl < C[Si](C)(Cl)CCl < C[SiH](C)C(Cl)Cl < C[SiH](CCl)CCl
0.0, 29.3, 73.5, 74.6